Calculated barriers (gas phase, no zero-point energy; relative to separate molecules; closed-shell steps only; from a machine-learned potential)

Reactant: CC(O)=C=N.NN=C=S
Product: CC(O)(C#N)C(=S)NN
Barrier: 6.7 ± 0.6 kcal/mol

Reactant: CC(O)=C=N.NN=C=S
Product: CC(=O)C(=N)/C(S)=N/N
Barrier: 8.9 ± 0.6 kcal/mol

Reactant: CC(O)=C=N.NN=C=S
Product: CC(=O)C(=N)/C(S)=N\N
Barrier: 9.8 ± 0.6 kcal/mol

Reactant: CC(O)=C=N.NN=C=S
Product: CC(O)(C#N)/C(S)=N\N
Barrier: 19.3 ± 0.7 kcal/mol

Reactant: CC(O)=C=N.NN=C=S
Product: CC(=C=N)OC(=S)NN
Barrier: 30.6 ± 0.6 kcal/mol

Reactant: CC(O)=C=N.NN=C=S
Product: CC(=C=N)O/C(S)=N\N
Barrier: 30.8 ± 0.6 kcal/mol

Reactant: CC1(CF)NCN(O)O1
Product: C/C(CF)=N\CN=O.O
Barrier: 40.5 ± 0.7 kcal/mol

Reactant: CC1(CF)NCN(O)O1
Product: CC(O)(CF)NCN=O
Barrier: 42.0 ± 0.7 kcal/mol

Reactant: CC1(CF)NCN(O)O1
Product: CC1(CF)NC=NO1.O
Barrier: 51.9 ± 0.6 kcal/mol

Reactant: CC1(CF)NCN(O)O1
Product: C=C(CF)NCN(O)O
Barrier: 61.1 ± 0.6 kcal/mol

Reactant: CC1(CF)NCN(O)O1
Product: CCC1=NCN(O)O1.F
Barrier: 79.3 ± 0.7 kcal/mol

Reactant: CC1(CF)NCN(O)O1
Product: CNC(C)(CF)ON=O
Barrier: 101.6 ± 0.6 kcal/mol

Reactant: FC1CCCC1
Product: C1=CCCC1.F
Barrier: 57.6 ± 0.4 kcal/mol

Reactant: FC1CCCC1
Product: C1C[C@@H]2C[C@H]12.F
Barrier: 91.9 ± 0.4 kcal/mol

Reactant: FC1CCCC1
Product: C=CCCCF
Barrier: 108.8 ± 0.4 kcal/mol

Reactant: FC1CCCC1
Product: C=C.FC1CC1
Barrier: 112.8 ± 2.0 kcal/mol

Reactant: O=C=C=C1CC1O
Product: C=C(C=O)C=C=O
Barrier: 8.6 ± 0.3 kcal/mol

Reactant: O=C=C=C1CC1O
Product: C=C1C(=C=O)C1O
Barrier: 19.2 ± 0.3 kcal/mol

Reactant: O=C=C=C1CC1O
Product: O=C1C#CC(O)C1
Barrier: 54.5 ± 0.3 kcal/mol

Reactant: O=C=C=C1CC1O
Product: O=C1C#CCC1O
Barrier: 55.8 ± 0.3 kcal/mol

Reactant: CC1(C)CCN1C(F)N=C=O
Product: C=C.CC(C)=NC(F)N=C=O
Barrier: 72.1 ± 2.1 kcal/mol

Reactant: CC1(C)CCN1C(F)N=C=O
Product: CCC(C)(C)/N=C(/F)N=C=O
Barrier: 75.4 ± 2.1 kcal/mol

Reactant: CC1(C)CCN1C(F)N=C=O
Product: CC(C)(CCOC#N)/N=C/F
Barrier: 79.4 ± 0.8 kcal/mol

Reactant: CC1(C)CCN1C(F)N=C=O
Product: C[C@]12CCN1[C@H](F)NC(=O)C2
Barrier: 94.8 ± 0.8 kcal/mol

Reactant: CC1OCCC1=N
Product: C=CC(=N)CCO
Barrier: 70.0 ± 0.5 kcal/mol

Reactant: CC1OCCC1=N
Product: C=CC(=N)C(C)O
Barrier: 76.8 ± 0.5 kcal/mol

Reactant: CC1OCCC1=N
Product: CCC(=N)C(C)=O
Barrier: 86.2 ± 2.1 kcal/mol

Reactant: CC1OCCC1=N
Product: CCOCCC#N
Barrier: 97.2 ± 0.5 kcal/mol

Reactant: C[C@H](N(C)C)[C@@]1(C)CCN1
Product: C=C.CC(=N)C(C)N(C)C
Barrier: 61.9 ± 0.7 kcal/mol

Reactant: C[C@H](N(C)C)[C@@]1(C)CCN1
Product: C/C(CCN)=C(\C)N(C)C
Barrier: 69.3 ± 0.7 kcal/mol

Reactant: C[C@H](N(C)C)[C@@]1(C)CCN1
Product: C.CC(C1=NCC1)N(C)C
Barrier: 85.6 ± 2.1 kcal/mol

Reactant: C[C@H](N(C)C)[C@@]1(C)CCN1
Product: CC1=CCN1.CCN(C)C
Barrier: 103.7 ± 2.2 kcal/mol

Reactant: CC(=O)N1C=N1.O=C(O)O
Product: CC(O)(OC(=O)O)N1C=N1
Barrier: 10.6 ± 0.7 kcal/mol

Reactant: CC(=O)N1C=N1.O=C(O)O
Product: CC(=O)N1NC1OC(=O)O
Barrier: 11.9 ± 0.7 kcal/mol

Reactant: CC(=O)N1C=N1.O=C(O)O
Product: CC(=O)OC(O)(O)N1C=N1
Barrier: 41.8 ± 0.7 kcal/mol